Calculated barriers for different R in [R]C1C(=O)NC(=O)C1C(F)(F)F ([1,3] hydrogen shift) (gas phase, no zero-point energy; lowest routes found; from a machine-learned potential, ±4 kJ/mol)

R = silyl: O=C1NC(=O)[C@H](C(F)(F)F)[C@H]1[SiH3] → O=C1N=C(O)[C@H]([SiH3])[C@H]1C(F)(F)F

| R | barrier (kJ/mol) | reaction energy (kJ/mol) |
|---|---|---|
| ethyl | 226 | 65 |
| methoxymethyl | 230 | 68 |
| H | 227 | 64 |
| silyl | 226 | 66 |
| 4-pyridyl | 227 | 62 |